Substituent effects on [R]C=C(C)[O-] ([1,3] hydrogen shift), calculated (gas phase, no zero-point energy; closed-shell steps only; lowest routes found; ±0.5 kcal/mol)

R = difluoromethyl: C/C([O-])=C\C(F)F → C/C(O)=[C-]\C(F)F

| R | barrier (kcal/mol) | reaction energy (kcal/mol) |
|---|---|---|
| silyl | 56 | 35 |
| isopropyl | 56 | 36 |
| acetyl | 66 | 42 |
| benzyl | 57 | 37 |
| fluoro | 56 | 32 |
| cyclobutyl | 57 | 38 |
| ethyl | 57 | 37 |
| cyano | 58 | 34 |
| vinyl | 61 | 42 |
| allyl | 58 | 38 |
| trifluoromethyl | 58 | 36 |
| tert-butyl | 56 | 37 |
| 4-(trifluoromethyl)phenyl | 62 | 37 |
| difluoromethyl | 59 | 39 |
| chloro | 53 | 30 |
| methoxymethyl | 60 | 40 |
| 4-methoxyphenyl | 59 | 37 |
| hydroxymethyl | 59 | 37 |
| phenoxy | 56 | 30 |
| bromo | 52 | 28 |
| cyclopropyl | 58 | 36 |
| dimethylamino | 57 | 35 |
| phenyl | 61 | 37 |
| H | 61 | 41 |
| 4-fluorophenyl | 60 | 36 |